Calculated reactions (gas phase, no zero-point energy; closed-shell steps only)

O=C1CCCC1c1ccncc1

| product | barrier (kJ/mol) | kind |
|---|---|---|
| OC1=CCCC1c1ccncc1 | 319 ± 4 | [1,3] hydrogen shift |
| C=CCC(=O)/C=C1/C=CN=CC1 | 341 ± 4 |  |
| C1=CC2=C3CCC[C@@H]3O[C@H]2C=N1 | 347 ± 4 |  |
| O=C[C@@H]1CC[C@@H]1c1ccncc1 | 356 ± 4 |  |
| O=C1CCC/C1=C1\C=CN=CC1 | 366 ± 4 | hydrogen shift |
| C1=C[C@@H]2C3=C(CCC3)O[C@H]2C=N1 | 397 ± 9 |  |
| C=CC(C(=C)O)c1ccncc1 | 399 ± 9 |  |